Computed reactions, easiest found (electronic energies, gas phase; reactants and products apart; closed-shell steps only; machine-learned potential)

Reactant: CN(C)c1ccc(O[N+](=O)[O-])cc1
Product: CN(C)C1=CC(ON=O)C(=O)C=C1
Reaction energy: -34 ± 4 kJ/mol
Barrier: 91 ± 9 kJ/mol

* * *

Reactant: OCCc1ccc(C(F)F)cc1
Product: C=Cc1ccc(C(F)F)cc1.O
Reaction energy: 45 ± 4 kJ/mol
Barrier: 287 ± 4 kJ/mol

Reactant: OCCc1ccc(C(F)F)cc1
Product: FC(F)C1=CC=C2CCOC2C1
Reaction energy: 98 ± 4 kJ/mol
Barrier: 357 ± 4 kJ/mol

Reactant: OCCc1ccc(C(F)F)cc1
Product: O[C@@H]1C[C@]12C=C[C@@H](C(F)F)C=C2
Reaction energy: 159 ± 4 kJ/mol
Barrier: 366 ± 4 kJ/mol

Reactant: OCCc1ccc(C(F)F)cc1
Product: C=O.Cc1ccc(C(F)F)cc1
Reaction energy: 80 ± 4 kJ/mol
Barrier: 389 ± 4 kJ/mol

* * *

Reactant: C=CC=C.FC(F)(F)Oc1ccccc1
Product: C=C[C@@H]1C[C@]2(OC(F)(F)F)C=C[C@H]1C=C2
Reaction energy: 18 ± 5 kJ/mol
Barrier: 151 ± 4 kJ/mol

Reactant: C=CC=C.FC(F)(F)Oc1ccccc1
Product: C=C=CCC1(OC(F)(F)F)C=CC=CC1
Reaction energy: 95 ± 4 kJ/mol
Barrier: 264 ± 4 kJ/mol

Reactant: C=CC=C.FC(F)(F)Oc1ccccc1
Product: C=CC(=C)C1C=CCC(OC(F)(F)F)=C1
Reaction energy: 37 ± 4 kJ/mol
Barrier: 287 ± 4 kJ/mol

* * *

Reactant: C=CC=C.c1ccccc1
Product: C=C[C@@H]1C[C@H]2C=C[C@@H]1C=C2
Reaction energy: 24 ± 2 kJ/mol
Barrier: 155 ± 2 kJ/mol

Reactant: C=CC=C.c1ccccc1
Product: C/C=C\Cc1ccccc1
Reaction energy: -94 ± 2 kJ/mol
Barrier: 192 ± 9 kJ/mol

Reactant: C=CC=C.c1ccccc1
Product: C=C=CCC1C=CC=CC1
Reaction energy: 103 ± 2 kJ/mol
Barrier: 269 ± 2 kJ/mol

Reactant: C=CC=C.c1ccccc1
Product: C=CC(=C)C1C=CCC=C1
Reaction energy: 47 ± 2 kJ/mol
Barrier: 286 ± 2 kJ/mol

* * *

Reactant: C=C/C=C\OC.C=Cc1ccccc1
Product: C=CC1=C[C@@H]2C=C[C@H]1C[C@@H]2/C=C\OC
Reaction energy: 12 ± 2 kJ/mol
Barrier: 150 ± 3 kJ/mol

* * *

Reactant: C=C/C=C/OC.Oc1ccccc1
Product: CO[C@@H]1C=CC[C@H]2C=CC=C(O)[C@H]21
Reaction energy: -28 ± 2 kJ/mol
Barrier: 152 ± 2 kJ/mol

* * *

Reactant: C=C/C=C/OC.FCc1ccccc1
Product: CO[C@@H]1C=CC[C@H]2C=C(CF)C=C[C@H]21
Reaction energy: -20 ± 4 kJ/mol
Barrier: 165 ± 4 kJ/mol

* * *

Reactant: C=CC(=C)OC.[SiH3]c1ccccc1
Product: C=C(OC)[C@@H]1C[C@]2([SiH3])C=C[C@H]1C=C2
Reaction energy: 30 ± 4 kJ/mol
Barrier: 151 ± 4 kJ/mol

Reactant: C=CC(=C)OC.[SiH3]c1ccccc1
Product: C=C(OC)[C@@H](C)[C@H]1C=CC=CC1=[SiH2]
Reaction energy: 103 ± 4 kJ/mol
Barrier: 197 ± 4 kJ/mol

* * *

Reactant: C=CC(=C)OC.COc1ccccc1
Product: COC1=CC[C@@]2(OC)C=CC=C[C@H]2C1
Reaction energy: -25 ± 2 kJ/mol
Barrier: 176 ± 3 kJ/mol

* * *

Reactant: C=CC(=C)OC.c1ccccc1
Product: CO/C(C)=C/Cc1ccccc1
Reaction energy: -93 ± 2 kJ/mol
Barrier: 216 ± 9 kJ/mol

Reactant: C=CC(=C)OC.c1ccccc1
Product: C=C=C(CC1C=CC=CC1)OC
Reaction energy: 119 ± 2 kJ/mol
Barrier: 284 ± 2 kJ/mol

* * *

Reactant: CS(=O)c1ccccc1.N
Product: C[S+](O)C1=C[CH-]C=CC1N
Reaction energy: 146 ± 3 kJ/mol
Barrier: 181 ± 3 kJ/mol

Reactant: CS(=O)c1ccccc1.N
Product: CS(=O)C1(N)C=CC=CC1
Reaction energy: 62 ± 3 kJ/mol
Barrier: 278 ± 3 kJ/mol

Reactant: CS(=O)c1ccccc1.N
Product: CS(=O)C1=CC(N)CC=C1
Reaction energy: 75 ± 3 kJ/mol
Barrier: 287 ± 3 kJ/mol

Reactant: CS(=O)c1ccccc1.N
Product: CS(=O)C1=CCC(N)C=C1
Reaction energy: 78 ± 3 kJ/mol
Barrier: 288 ± 3 kJ/mol

* * *

Reactant: B.NCc1ccccc1
Product: BC1C=CCC=C1CN
Reaction energy: 9 ± 3 kJ/mol
Barrier: 152 ± 3 kJ/mol

Reactant: B.NCc1ccccc1
Product: B[C@H]1C=C[C@H](CN)C=C1
Reaction energy: 3 ± 3 kJ/mol
Barrier: 156 ± 3 kJ/mol

Reactant: B.NCc1ccccc1
Product: BC1C=CCC(CN)=C1
Reaction energy: -4 ± 3 kJ/mol
Barrier: 160 ± 3 kJ/mol